Calculated relative energies of isomers, kJ/mol (gas phase, no zero-point energy; best shapes found; machine-learned potential, ±3 kJ/mol)

O=C(F)SC1C=N1  0
FC(=S)OC1C=N1  69
O=C(F)SN1C=C1  173

C=C(NCF)C(N)NN  0
C[C@@]1(NCF)N[C@@H]1NN  72
C=C(NCF)[C-](N)N[NH3+]  267

C#CC1=C([O-])C(C=[NH2+])CN=C1  0
C#CC1=C=NCC(CN)C1=O  57
NCC1CN=C=CC#CC1=O  73
C#CC1=C(O)C(CN)C=N[C]1  151

C[C@@H](CCl)[C@H](Br)P=S  0
S=PCC(CCl)CBr  4
SP1C[C@@H](CCl)[C@@H]1Br  10